Calculated reactions, lowest barriers found (electronic energies, gas phase; products apart; closed-shell steps only; from a machine-learned potential)

C#CC[C@@H]1O[C@@H]1[C@H]1CO1

| product | barrier (kcal/mol) | reaction energy (kcal/mol) | kind |
|---|---|---|---|
| C#CC[C@@H]1O[C@@H]1CC=O | 57.1 ± 2.0 | -22.7 ± 0.4 |  |
| C#CCC(=O)CC1CO1 | 60.6 ± 2.0 | -25.9 ± 0.4 |  |
| C#CC[C@@H]1O[C@@H]1C(C)=O | 63.2 ± 2.0 | -28.4 ± 0.4 |  |


CC=C=C1[C@@H](C)[C@@]1(O)Br

| product | barrier (kcal/mol) | reaction energy (kcal/mol) | kind |
|---|---|---|---|
| CCC#CC(C)C(=O)Br | 27.7 ± 0.6 | -35.4 ± 0.6 |  |
| Br.CC=C=C1C(=O)C1C | 36.6 ± 0.7 | 18.5 ± 0.7 | loss of hydrogen bromide |
| C=CC(O)(Br)C#CCC | 38.8 ± 0.6 | -14.6 ± 0.7 |  |
| C/C=C1\C(=C(\O)Br)C1C | 44.8 ± 2.1 | -6.0 ± 0.6 | [1,3] shift of a group |
| C=CC#CC(O)(Br)CC | 56.9 ± 0.7 | -18.3 ± 0.7 |  |


C=C/C(=C/Cl)CC(N)OC

| product | barrier (kcal/mol) | reaction energy (kcal/mol) | kind |
|---|---|---|---|
| CO[C@@H](N)CC1=CC[C@H]1Cl | 39.1 ± 0.7 | 6.3 ± 0.7 | ring closure (ring of 4) |
| C=CC(=C)CCl.COC=N | 56.6 ± 0.7 | 11.8 ± 0.7 |  |
| COC1C/C(=C\Cl)CCN1 | 57.4 ± 0.7 | -12.5 ± 0.7 |  |
| C=C/C(=C/Cl)CC=N.CO | 60.2 ± 0.7 | 17.5 ± 0.7 | loss of methanol |
| C=C[C@@]1(CCl)CO[C@@H](N)C1 | 64.0 ± 2.1 | -16.1 ± 0.7 |  |
| COC1CC(CCl)=CCN1 | 70.2 ± 0.7 | -12.8 ± 0.7 |  |